Calculated reactions, lowest barriers found (gas phase, electronic energies; reactants and products apart; closed-shell steps only)

From O=C1NCN1.S=CCC1CN1

| product | barrier (kcal/mol) | reaction energy (kcal/mol) | kind |
|---|---|---|---|
| NCNC(=O)N1CC1CC=S | 62 ± 1 | -28 ± 1 |  |

* * *

From C=C(N)[SiH2]Br.CCNC(F)=S

| product | barrier (kcal/mol) | reaction energy (kcal/mol) | kind |
|---|---|---|---|
| CC/N=C(\F)SCC(N)[SiH2]Br | 32 ± 1 | -4 ± 1 | addition |
| C=C(NC(F)(S)NCC)[SiH2]Br | 34 ± 1 | -3 ± 1 | addition |
| CCNC(F)SCC(=N)[SiH2]Br | 43 ± 1 | 1 ± 1 | addition |
| CCN(CC(N)[SiH2]Br)C(F)=S | 68 ± 1 | -11 ± 1 | addition |

* * *

From CC1(C)C=C=C(Cl)OC1=N

| product | barrier (kcal/mol) | reaction energy (kcal/mol) | kind |
|---|---|---|---|
| CC(C)(C#N)C=C=C(O)Cl | 30 ± 1 | -22 ± 1 |  |
| CC(C)=CC#CCl.N=C=O | 39 ± 1 | -14 ± 1 | retro-[4+2] cycloaddition |
| C[C@@]12C=C[C@@](Cl)(C1)OC2=N | 94 ± 1 | -47 ± 1 |  |

* * *

From CC(S)(Cl)CS.NC=C=CP

| product | barrier (kcal/mol) | reaction energy (kcal/mol) | kind |
|---|---|---|---|
| CC(Cl)(CS)S/C(=C\N)CP | 43 ± 1 | -41 ± 1 | addition |

* * *

From C=C=NC1=NCCCO1

| product | barrier (kcal/mol) | reaction energy (kcal/mol) | kind |
|---|---|---|---|
| C=C.C=C=NC(=O)N=C | 49 ± 1 | 30 ± 1 | retro-[4+2] cycloaddition |
| CC1=NC12N=CCCO2 | 72 ± 1 | 9 ± 1 |  |
| C=C/N=C1\N=CCCO1 | 79 ± 1 | -7 ± 1 | [1,5] hydrogen shift |
| C#CNC1=NCCCO1 | 85 ± 1 | 10 ± 1 |  |

* * *

From C[C@@H]1ON(C)[C@H](C)O[C@@H]1C

| product | barrier (kcal/mol) | reaction energy (kcal/mol) | kind |
|---|---|---|---|
| C=CO[C@H](C)[C@H](C)ONC | 77 ± 1 | 23 ± 1 |  |
| C[C@H](O)[C@H]1CN(C)[C@H](C)O1 | 80 ± 2 | -31 ± 1 |  |
| C[C@@H]1O[C@H](N(C)C)O[C@@H]1C | 81 ± 1 | -28 ± 1 |  |

* * *

From CSCC=C=C1CC1

| product | barrier (kcal/mol) | reaction energy (kcal/mol) | kind |
|---|---|---|---|
| C=CC=C1CC1.C=S | 41 ± 1 | 14 ± 1 |  |
| C=CC#CCCSC | 102 ± 1 | -17 ± 1 |  |

* * *

From CC[C@@H]1C[C@](C)(O)N1S

| product | barrier (kcal/mol) | reaction energy (kcal/mol) | kind |
|---|---|---|---|
| CCC(CC(C)=O)NS | 43 ± 1 | -7 ± 1 |  |
| C/C(O)=N\S.C=CCC | 61 ± 2 | 12 ± 1 | retro-[2+2] cycloaddition |
| CCC(C)N(S)C(C)=O | 83 ± 1 | -18 ± 1 |  |